[1,3] hydrogen shift: 10 computed examples (gas phase, electronic energies; closed-shell steps only; from a machine-learned potential)

(barrier, reaction energy; kcal/mol)
- FC1=C(Br)CCC1=S → FC1=C(Br)CC=C1S: 64.0 ± 0.6, 6.2 ± 0.6
- C#CCN(C)CS → C#CC[NH+](C)C[S-]: 31.0 ± 0.5, 19.7 ± 0.5
- CC(C)=CC(N)N → CC(C)=[C-]C(N)[NH3+]: 71.5 ± 0.5, 67.2 ± 0.5
- CCC(=N)[C@@H]1C(=O)ON2C[C@@H]12 → CC/C(N)=C1/C(=O)ON2CC12: 86.6 ± 0.8, -8.7 ± 0.8
- CC1=C=C(N)C(Br)=C1 → CC1=CC(=N)C(Br)=C1: 22.3 ± 2.1, -59.1 ± 2.1
- C=C=C(O)N(CC)CC → C=C=C([O-])[NH+](CC)CC: 37.0 ± 0.6, 15.4 ± 0.6
- CCC(O)N=O → CCC([O-])[NH+]=O: 43.0 ± 0.4, 33.2 ± 0.4
- C=CC(N)COC → C=[C-]C([NH3+])COC: 75.7 ± 0.5, 75.2 ± 0.5
- CNC(=O)C1CC1 → C/N=C(/O)C1CC1: 50.0 ± 0.5, 14.9 ± 0.5
- CNC(=O)C1CC1 → CNC(O)=C1CC1: 72.0 ± 0.5, 38.9 ± 0.5